Calculated reactions, lowest barriers found (gas phase, electronic energies; closed-shell steps only; from a machine-learned potential, ±0.02 eV)

reactant: C[C@@H]1C(=N)CO[C@@H]1C
product: C=COC/C(N)=C/C
barrier: 2.97 eV
reaction energy: 0.84 eV

reactant: C[C@@H]1C(=N)CO[C@@H]1C
product: CC1=C(N)COC1C
barrier: 3.40 eV
reaction energy: 0.02 eV

reactant: C[C@@H]1C(=N)CO[C@@H]1C
product: C[C@@H]1[C@]2(N)CO[C@]12C
barrier: 3.50 eV
reaction energy: 1.47 eV